Lowest calculated barriers found (gas phase, no zero-point energy; products apart; closed-shell steps only; ±0.5 kcal/mol)

CC(=S)/C(=N/C(C)C)C(C)C

| product | barrier (kcal/mol) | reaction energy (kcal/mol) | kind |
|---|---|---|---|
| C=C1SC1(NC(C)C)C(C)C | 40.9 | 7.8 |  |
| C.C/C=C(\N=C(C)C)C(C)=S | 87.6 | 10.6 | loss of methane |

---

CCCC/N=C/N

| product | barrier (kcal/mol) | reaction energy (kcal/mol) | kind |
|---|---|---|---|
| CCCCNC=N | 47.5 | -0.1 | [1,3] hydrogen shift |
| C=CC.C=NCN | 66.9 | 37.0 | loss of propene |
| C=CCC.N=CN | 74.3 | 19.3 |  |
| N.[C-]#[N+]CCCC | 87.1 | 22.4 | loss of ammonia |
| CCCCN=C=N.[H][H] | 95.8 | 32.9 | loss of hydrogen |
| C[C@H]1CCN[C@@H]1N | 98.9 | -2.3 |  |

---

C=C=C=C(C)C(C)(C)F

| product | barrier (kcal/mol) | reaction energy (kcal/mol) | kind |
|---|---|---|---|
| C=C(C)F.C=CC#CC | 60.0 | 17.4 |  |
| C=C(C#CC)C(C)(C)F | 61.8 | -10.7 | [1,5] hydrogen shift |
| C=C=C=C(C)C(=C)C.F | 63.0 | 12.4 | loss of hydrogen fluoride |
| CC#C[C@]1(C)C[C@@]1(C)F | 72.5 | 0.6 |  |

---

CC1(C)C(=S)C1O

| product | barrier (kcal/mol) | reaction energy (kcal/mol) | kind |
|---|---|---|---|
| CC(C)=C(S)C=O | 4.0 | -31.4 |  |
| CC(C)=C(O)C=S | 50.7 | -30.3 |  |